Calculated reactions and barriers (gas phase, electronic energies; reactants and products apart; from a machine-learned potential)

reactant: CC12CO[C:2](=[CH:3]O1)[CH2:1]C2
product: C[C@@]12CO[C:2][C@@H:3](O1)[CH2:1]C2
bonds: broken C1-C2; formed C1-C3
barrier: 19.8 ± 0.4 kcal/mol
reaction energy: -6.8 ± 0.4 kcal/mol

reactant: C[C:1]12CCC(=C[O:2]1)[O:3][CH2:4]2
product: C[C:1](CCC(C=[O:2])=[O:3])=[CH2:4]
bonds: broken C1-O2, O3-C4
barrier: 29.6 ± 0.4 kcal/mol
reaction energy: -49.4 ± 0.4 kcal/mol

reactant: CC12CCC(=[CH:1]O1)O[CH2:2]2
product: CC12CCC(=[O+][CH-:2]1)[CH2:1]O2
bonds: broken C2-H3; formed C1-H3
barrier: 47.2 ± 2.1 kcal/mol
reaction energy: 13.0 ± 2.0 kcal/mol

---

reactant: ClCC/N=C\[SH:1].FC1=[CH:2][N:3]1CBr
product: F[C-]1[CH:2]([S:1]/C=N\CCCl)[NH+:3]1CBr
bonds: broken S1-H4; formed S1-C2, H4-N3
barrier: 16.1 ± 0.8 kcal/mol
reaction energy: -23.4 ± 0.8 kcal/mol

reactant: F[C:3]1=[CH:4]N1CBr.S/[CH:1]=N\[CH2:2]CCl
product: F[C@@H:3]1N(CBr)[C@H:4]1[C@@H:1](S)/N=[CH:2]/CCl
bonds: broken C2-H5; formed C1-C4, H5-C3
barrier: 24.0 ± 0.8 kcal/mol
reaction energy: -69.7 ± 0.8 kcal/mol

---

reactant: C[C:1]1(CBr)C=C[CH2:2]1
product: C/[C:1](=C/C=[CH2:2])CBr
bonds: broken C1-C2
barrier: 34.8 ± 0.5 kcal/mol
reaction energy: -10.8 ± 0.5 kcal/mol

reactant: C[C:1]1(CBr)C=C[CH2:2]1
product: C/[C:1](=C\C=[CH2:2])CBr
bonds: broken C1-C2
barrier: 38.1 ± 0.5 kcal/mol
reaction energy: -11.1 ± 0.5 kcal/mol

reactant: CC1([CH2:1]Br)C[CH:3]=[CH:2]1
product: C[C@@]12C[CH2:3][C@@H:2]1[C@H:1]2Br
bonds: broken C1-H4; formed C1-C2, C3-H4
barrier: 76.4 ± 0.5 kcal/mol
reaction energy: 6.8 ± 0.5 kcal/mol

reactant: C[C:1]1([CH2:2]Br)C=C[CH2:3]1
product: Br[CH3:2].C[C:1]1=CC=[CH:3]1
bonds: broken C1-C2, C3-H4; formed C2-H4
barrier: 95.1 ± 2.1 kcal/mol
reaction energy: 59.1 ± 0.5 kcal/mol

---

reactant: CS[C@H](F)[C@@H:1]1P[O:2]1
product: CSC(F)/[CH:1]=[PH+]/[O-:2]
bonds: broken C1-O2
barrier: 39.7 ± 2.1 kcal/mol
reaction energy: -7.7 ± 0.5 kcal/mol

reactant: CS[C@H](F)[C@H:1]1O[PH:2]1
product: CSC(F)/[CH:1]=[O+]\[PH-:2]
bonds: broken C1-P2
barrier: 40.3 ± 2.1 kcal/mol
reaction energy: 29.3 ± 0.5 kcal/mol

reactant: CS[C@H](F)[C@H:1]1[O:2][PH:3]1
product: CSC(F)[C:1](=[O:2])[PH2:3]
bonds: broken C1-H4, O2-P3; formed P3-H4
barrier: 60.1 ± 2.1 kcal/mol
reaction energy: -5.0 ± 0.5 kcal/mol

reactant: CS[C@H:1](F)[C@@H:2]1P[O:3]1
product: CS/[C:1](F)=[CH:2]\P[OH:3]
bonds: broken C1-H4, C2-O3; formed O3-H4
barrier: 61.9 ± 0.5 kcal/mol
reaction energy: -14.9 ± 0.5 kcal/mol

reactant: CS[C@H:1]([F:2])[C@H:3]1OP1
product: CS/[CH:1]=[C:3]1/OP1.[FH:2]
bonds: broken C1-F2, C3-H4; formed F2-H4
barrier: 63.3 ± 0.5 kcal/mol
reaction energy: 20.4 ± 0.5 kcal/mol